Isomers by computed energy, kcal/mol (gas phase, electronic energies; best shapes found; machine-learned potential, ±0.6 kcal/mol)

isomer,energy
CC(CCO)[SiH2]Cl,0
C[C@H]([SiH3])C[C@@H](O)Cl,32
C[C@H]([SiH3])[C@@H](O)CCl,33

isomer,energy
C=C(C)C1=CNCC=N1,0
C=C(C)C1C=NCC=N1,3
C=C(C)C1CN=CC=N1,5
C=C(C)C1=NC2CN2C1,12